Calculated reactions, lowest barriers found (gas phase, electronic energies; reactants and products apart; closed-shell steps only)

Reactions of N[C@]1(O)OCCC[C@H](O)O1

| product | barrier (kJ/mol) | reaction energy (kJ/mol) | kind |
|---|---|---|---|
| NC(=O)OCCCC(O)O | 120 ± 3 | -60 ± 3 |  |
| NC(=O)OC(O)CCCO | 139 ± 3 | -58 ± 3 |  |
| N.O=C1OCCCC(O)O1 | 160 ± 3 | +24 ± 3 | loss of ammonia |
| N=C(O)OCCCC(O)O | 175 ± 3 | +22 ± 3 |  |

Reactions of CN1CCC(=S)C1(O)CO

| product | barrier (kJ/mol) | reaction energy (kJ/mol) | kind |
|---|---|---|---|
| CNCCC(=S)C(=O)CO | 176 ± 3 | +36 ± 3 |  |
| CN1CC[C@]2(S)O[C@]12CO | 212 ± 3 | +60 ± 3 |  |
| CN1CCC(SO)=C1CO | 225 ± 3 | +64 ± 3 | [1,3] shift of a group |
| CN1CC=C(S)C1(O)CO | 254 ± 3 | +11 ± 3 |  |
| CN1CC[C@]2(S)OC[C@@]12O | 299 ± 3 | +207 ± 3 |  |
| CN(CCC=S)C(=O)CO | 385 ± 3 | -5 ± 3 |  |

Reactions of C=C=C1CCCNC1

| product | barrier (kJ/mol) | reaction energy (kJ/mol) | kind |
|---|---|---|---|
| C=CC(=C)CCC=N | 229 ± 2 | -22 ± 2 |  |
| C=CC12CCCN1C2 | 301 ± 2 | -3 ± 2 |  |
| C=CCNCC#CC | 349 ± 2 | +90 ± 2 |  |
| C=C=C(CC)CN=C | 458 ± 2 | +66 ± 2 |  |

Reactions of CC(C)CNCF

| product | barrier (kJ/mol) | reaction energy (kJ/mol) | kind |
|---|---|---|---|
| C=NCC(C)C.F | 173 ± 2 | +60 ± 2 | loss of hydrogen fluoride |
| C=C(C)C.NCF | 348 ± 2 | +64 ± 2 |  |
| C=CC.CNCF | 367 ± 9 | +108 ± 2 | loss of propene |
| C=NCF.CCC | 430 ± 2 | +98 ± 2 |  |

Reactions of C=C=C(CF)CC=C

| product | barrier (kJ/mol) | reaction energy (kJ/mol) | kind |
|---|---|---|---|
| C#C[C@]1(CF)C[C@@H]1C | 189 ± 2 | +18 ± 2 |  |
| C=C/C=C(/C=C)CF | 270 ± 2 | -71 ± 2 | [1,3] hydrogen shift |
| C=C1CCC/C1=C/F | 286 ± 9 | -130 ± 2 |  |

Reactions of COC1=CC1C.CS/N=C/CF

| product | barrier (kJ/mol) | reaction energy (kJ/mol) | kind |
|---|---|---|---|
| CO[C@H]1[C@H](C)[C@@H]1N(/C=C/F)SC | 144 ± 4 | -155 ± 4 | addition |

Reactions of C1=CSNOC1.C=C([SiH3])C=S

| product | barrier (kJ/mol) | reaction energy (kJ/mol) | kind |
|---|---|---|---|
| [SiH3]C1=CS[C@H]2SNOC[C@H]2C1 | 68 ± 3 | -180 ± 3 | [4+2] cycloaddition |
| [SiH3]C1=CS[C@H]2CONS[C@H]2C1 | 71 ± 3 | -185 ± 3 | [4+2] cycloaddition |
| C/C([SiH3])=C\SC1=CSNOC1 | 122 ± 3 | -97 ± 3 | addition |
| C[C@]([SiH3])(C=S)[C@H]1C=CONS1 | 133 ± 3 | -91 ± 3 | addition |
| [SiH3]/C(=C/S)CC1C=CSNO1 | 173 ± 3 | -100 ± 3 | addition |

Reactions of C1=C[C@@H]2C[C@H]1N2.CPCCNO

| product | barrier (kJ/mol) | reaction energy (kJ/mol) | kind |
|---|---|---|---|
| CPCCNO[C@H]1C[C@@H]2C[C@H]1N2 | 208 ± 4 | -153 ± 4 | addition |